Lowest calculated barriers found (gas phase, electronic energies; products apart, ions in contact; closed-shell steps only; machine-learned potential)

From CCN(O)C(=O)C(C)(C)O
→ CCN(O)C1(O)OC1(C)C: activation energy 48.3 ± 0.7 kcal/mol, ΔE = 24.8 ± 0.7 kcal/mol
→ CC[NH+]([O-])C(=O)C(C)(C)O: activation energy 50.3 ± 0.7 kcal/mol, ΔE = 21.9 ± 0.7 kcal/mol  ([1,2] hydrogen shift)
→ C=C(C)C(=O)N(O)CC.O: activation energy 69.3 ± 0.7 kcal/mol, ΔE = 13.9 ± 0.7 kcal/mol  (loss of water)
→ C/C=N\C(=O)C(C)(C)O.O: activation energy 70.1 ± 0.7 kcal/mol, ΔE = -20.7 ± 0.7 kcal/mol  (loss of water)
→ C/C=N/C(=O)C(C)(C)O.O: activation energy 70.2 ± 0.7 kcal/mol, ΔE = -21.8 ± 0.7 kcal/mol  (loss of water)

* * *

From C=C/C(CN)=C(/N)Cl
→ C=CC(=C)C(=N)Cl.N: activation energy 32.2 ± 0.6 kcal/mol, ΔE = 12.2 ± 0.6 kcal/mol  (loss of ammonia)
→ C=CC(=C=N)CN.Cl: activation energy 46.6 ± 0.6 kcal/mol, ΔE = 26.1 ± 0.6 kcal/mol  (loss of hydrogen chloride)
→ NCC1=CCC1(N)Cl: activation energy 47.3 ± 0.6 kcal/mol, ΔE = 9.6 ± 0.6 kcal/mol  (ring closure (ring of 4))
→ N[C-](Cl)C1=CC[NH2+]C1: activation energy 57.8 ± 0.6 kcal/mol, ΔE = 49.6 ± 0.6 kcal/mol  (ring closure (ring of 5))
→ C/C=C(/CN)C(=N)Cl: activation energy 68.4 ± 0.6 kcal/mol, ΔE = -2.1 ± 0.6 kcal/mol  ([1,5] hydrogen shift)

* * *

From C=C/C(O)=C(/O)C/N=C\N
→ C\C=C(O)/C(O)=C\N=C/N: activation energy 42.8 ± 0.7 kcal/mol, ΔE = -0.9 ± 0.7 kcal/mol  ([1,5] hydrogen shift)
→ C=CC(O)C(=O)CNC=N: activation energy 55.6 ± 0.7 kcal/mol, ΔE = -5.8 ± 0.7 kcal/mol
→ C=C=C(O)[C@]1(O)CN[C@H]1N: activation energy 79.4 ± 0.7 kcal/mol, ΔE = 33.5 ± 0.7 kcal/mol
→ C/C=C(/O)C(=O)C/N=C\N: activation energy 82.2 ± 2.1 kcal/mol, ΔE = -6.6 ± 0.7 kcal/mol  ([1,5] hydrogen shift)

* * *

From COC[O+](C)OC
→ C=O.CO[O+](C)C: activation energy 56.8 ± 0.3 kcal/mol, ΔE = 7.0 ± 0.3 kcal/mol  (loss of formaldehyde)
→ C.CO/C=[O+]/OC: activation energy 62.2 ± 0.3 kcal/mol, ΔE = -9.1 ± 0.3 kcal/mol  (loss of methane)
→ C.CO[O+](C)C=O: activation energy 75.9 ± 0.3 kcal/mol, ΔE = 8.5 ± 0.3 kcal/mol  (loss of methane)

* * *

From CC1(O)NCC=C1F
→ CC(=O)/C(F)=C\CN: activation energy 39.3 ± 0.6 kcal/mol, ΔE = 3.8 ± 0.6 kcal/mol
→ CC1=NCC=C1F.O: activation energy 46.7 ± 0.6 kcal/mol, ΔE = 3.1 ± 0.6 kcal/mol  (loss of water)
→ Cc1[nH]ccc1F.O: activation energy 53.6 ± 0.6 kcal/mol, ΔE = -6.1 ± 0.6 kcal/mol  (loss of water)
→ CC(=O)NC/C=C/F: activation energy 65.7 ± 0.6 kcal/mol, ΔE = -8.7 ± 0.6 kcal/mol
→ C[C@]12NCC[C@@]1(F)O2: activation energy 73.6 ± 0.6 kcal/mol, ΔE = 2.8 ± 0.6 kcal/mol
→ C.Oc1[nH]ccc1F: activation energy 81.7 ± 0.6 kcal/mol, ΔE = 5.7 ± 0.6 kcal/mol  (loss of methane)
→ C.OC1=NCC=C1F: activation energy 96.9 ± 0.6 kcal/mol, ΔE = 5.0 ± 0.6 kcal/mol  (loss of methane)
→ C[C@]1(O)N2CC[C@]21F: activation energy 98.7 ± 2.1 kcal/mol, ΔE = 28.3 ± 0.6 kcal/mol

* * *

From O=C=CC1CS1
→ O=C1C=CCS1: activation energy 22.6 ± 0.4 kcal/mol, ΔE = -32.8 ± 0.4 kcal/mol  ([1,3] shift of a group)
→ O=C/C=C\C=S: activation energy 40.6 ± 0.4 kcal/mol, ΔE = -1.2 ± 0.4 kcal/mol
→ O=C=C=CCS: activation energy 41.2 ± 2.0 kcal/mol, ΔE = 15.2 ± 0.4 kcal/mol
→ O=C1S[C@H]2C[C@@H]12: activation energy 44.0 ± 0.4 kcal/mol, ΔE = -4.5 ± 0.4 kcal/mol
→ O=C=C/C=C/S: activation energy 45.9 ± 0.4 kcal/mol, ΔE = -0.5 ± 0.4 kcal/mol
→ O=C=CCC=S: activation energy 48.3 ± 0.4 kcal/mol, ΔE = 2.2 ± 0.4 kcal/mol